Calculated reactions, lowest barriers found (electronic energies, gas phase; products apart)

From C=NCC(C)(C)C#CC
→ C=NCC(C)=C=C(C)C: Ea = 32.1 ± 0.6 kcal/mol, energy change 0.2 ± 0.6 kcal/mol
→ C=C(C)C#CC.C=NC: Ea = 56.5 ± 0.6 kcal/mol, energy change 22.9 ± 0.6 kcal/mol
→ CC1=C2N(C1)CC2(C)C: Ea = 79.7 ± 0.7 kcal/mol, energy change 25.1 ± 0.6 kcal/mol
→ C=NC1/C(=C/C)C1(C)C: Ea = 80.7 ± 2.1 kcal/mol, energy change 5.0 ± 0.6 kcal/mol
→ C/C=C1\CN=CC1(C)C: Ea = 91.7 ± 2.1 kcal/mol, energy change -32.9 ± 0.6 kcal/mol
→ C#CC.C=NCC(=C)C: Ea = 105.4 ± 0.7 kcal/mol, energy change 27.2 ± 0.6 kcal/mol
→ C=NC(C)(C)CC#CC: Ea = 117.6 ± 0.8 kcal/mol, energy change -1.5 ± 0.6 kcal/mol